Calculated reactions (gas phase, no zero-point energy; closed-shell steps only; machine-learned potential, ±3 kJ/mol)

reactant: CCO[C:1](N(C)N)([CH3:2])[NH2:3]
product: CCO[C:1](N(C)N)=[NH:3].[CH4:2]
bonds: broken C1-C2, N3-H4; formed C2-H4
barrier: 326 kJ/mol

reactant: CCO[C:1](C)([NH2:2])[N:3](C)[NH2:4]
product: CCO[C-:1](C)[NH3+:2].C[N:3]=[NH:4]
bonds: broken C1-N3, N4-H5; formed N2-H5
barrier: 346 kJ/mol

---

reactant: C[C@H](S)O[C@@:2](C#N)([O:1]C)[OH:3]
product: CC(S)O[C:2](C#N)=[O:3].C[OH:1]
bonds: broken O1-C2, O3-H4; formed O1-H4
barrier: 172 kJ/mol

reactant: CO[C@@:1](C#N)([OH:2])[O:3][C@H](C)S
product: CC(S)[OH:3].CO[C:1](C#N)=[O:2]
bonds: broken C1-O3, O2-H4; formed O3-H4
barrier: 193 kJ/mol

reactant: CO[C@@](O)(O[C@H](C)[SH:3])[C:1]#[N:2]
product: CO[C@@]1(O)O[C@H](C)[S:3][C:1]1=[NH:2]
bonds: broken S3-H4; formed C1-S3, N2-H4
barrier: 246 kJ/mol